Calculated relative energies of isomers, kcal/mol (electronic energies, gas phase; best shapes found; machine-learned potential, ±0.6 kcal/mol)

C1=NNc2ccccc2O1 < O=C/N=N\c1ccccc1 < [N-]=[N+]=COc1ccccc1
0.0, 19.6, 31.7

C/C=C(/SC)C(N)=O < C=C/C(SC)=C(/N)O < CC/C=C(\[S-])C(=[NH2+])O < CSC1=CCC1(N)O < C=C/C(SC)=C(/[NH3+])[O-]
0.0, 18.4, 24.1, 32.0, 35.9

C/N=C(/C)C1CCN=C1C < C=C(NC)C1CCN=C1C < C=N/C(C)=C\C(C)=N/CC < C=N/C(C)=C\CC/N=C/C
0.0, 0.6, 20.7, 22.9

C=C1C(C)=CCC1(C)Cl < C=C1CC(C(C)Cl)=C1C < C#C/C(C)=C(/C)C(C)Cl < C=C=C(C)C(=C)C(C)Cl < C=C=C(C)[C@]1(C)C[C@H]1Cl
0.0, 25.7, 32.6, 33.0, 43.0